Isomers by computed energy, kcal/mol (gas phase, no zero-point energy; best shapes found; from a machine-learned potential, ±0.6 kcal/mol)

O=C(CS)OCBr < O/C(=C/S)OCBr < OC1(OCBr)CS1
0.0, 24.5, 25.4

O=C(COS(=O)(=O)O)OCF < O=S(=O)(O)O/C=C(/O)OCF < O=C1COS(=O)(O)(OCF)O1
0.0, 28.2, 50.2